Loss of acetaldehyde, calculated (gas phase, electronic energies; products apart; closed-shell steps only)

reaction energy, barrier in eV
C[C@H](CN)C[C@@H](C)O → CC(C)CN.CC=O: 0.58 ± 0.02, 3.88 ± 0.02
C=COC(C)(C)C(BC)C=N → C=C(C)C(BC)C=N.CC=O: 0.16 ± 0.03, 1.96 ± 0.03
COC(C)ON1C2=C1CNC2 → CC=O.COC12CNCC1=N2: -2.32 ± 0.03, 0.81 ± 0.03
C#C/C(C)=C/OCC → C#CC(=C)C.CC=O: 0.33 ± 0.01, 4.40 ± 0.02
CC1=CCC=C1C(C)O → CC1=CCC=C1.CC=O: 0.68 ± 0.02, 3.83 ± 0.02
C[C@H](O)[C@H](C)C=N → CC=O.CCC=N: 0.73 ± 0.02, 4.02 ± 0.02
C[C@H]1C[C@@]1(Cl)O[C@H](C)O → CC=O.C[C@H]1C[C@]1(O)Cl: 0.59 ± 0.03, 2.07 ± 0.03
C=CC(S)(C=N)CC=O → C=CC(=S)C=N.CC=O: 0.66 ± 0.03, 3.52 ± 0.03
C=CC(=C=N)OCC → CC=C=C=N.CC=O: 0.61 ± 0.03, 2.64 ± 0.02
CO/C(N)=N/C(C)O → CC=O.COC(=N)N: 0.65 ± 0.02, 3.72 ± 0.09
CCSC(C)(Br)C(C)=O → C=C(Br)SCC.CC=O: 1.28 ± 0.03, 3.85 ± 0.03
C=COC1CC(=C)OCO1 → C=C1C=COCO1.CC=O: 0.21 ± 0.02, 2.00 ± 0.02